Lowest calculated barriers found (gas phase, electronic energies; reactants and products apart)

# C=C1B2OC21.N#CC(O)CCl
- O[C@H](C#[N+]CC1=[B-]2O[C@@H]21)CCl: energy change +20 ± 2 kcal/mol, barrier 34 ± 2 kcal/mol

# CS(=O)(=O)OCCCl
- C=CCl.CS(=O)(=O)O: energy change +16 ± 1 kcal/mol, barrier 47 ± 1 kcal/mol
- C=S(=O)(O)OCCCl: energy change +49 ± 1 kcal/mol, barrier 69 ± 1 kcal/mol
- C=COS(C)(=O)=O.Cl: energy change +19 ± 1 kcal/mol, barrier 69 ± 1 kcal/mol
- CC(Cl)OS(C)(=O)=O: energy change -5 ± 1 kcal/mol, barrier 70 ± 1 kcal/mol
- CS1(=O)(O)OC1CCl: energy change +67 ± 1 kcal/mol, barrier 76 ± 1 kcal/mol